Ring closure (ring of 4), calculated reaction energy and barrier (gas phase, no zero-point energy; closed-shell steps only)

(reaction energy, barrier; kJ/mol)
- C/C=C(N)\C=C\N → C[C@@H]1C(N)=C[C@@H]1N: +44 ± 2, 155 ± 2
- C=C=C(C=C)OCC → C=C1CC=C1OCC: -32 ± 1, 150 ± 1
- C/C=C/C=C=CO → CC1C=C/C1=C/O: -12 ± 1, 154 ± 1
- C/C(F)=C/C=C\Cl → C[C@@]1(F)C=C[C@H]1Cl: +43 ± 2, 257 ± 2
- C=C(S)C(=C)CC → CCC1=C(S)CC1: +20 ± 2, 169 ± 2
- N=C/C(O)=C\S → OC1=CNC1S: +111 ± 2, 277 ± 2
- C=C=C(C)/C(Cl)=C/C → C=C1C(C)=C(Cl)C1C: -40 ± 2, 130 ± 2
- CC1CCC=C1C=N → C[C@@H]1CC[C@@H]2NC=C12: +136 ± 2, 227 ± 2
- C=CC1=C(C)COC1 → CC12CC=C1COC2: +103 ± 1, 233 ± 1
- CC(=C/C=O)/N=C(/C)N → CC1=N[C@@](C)(N)[C@@H]1C=O: +71 ± 3, 177 ± 3